Isomers by computed energy, kJ/mol (gas phase, no zero-point energy; best shapes found; ±2 kJ/mol)

OC1CNC=C(F)C1  0
O=CNC[C@@H]1C[C@H]1F  18
O[C@H]1NC[C@@H]2C[C@@]21F  51
NC[C@@H]1C[C@]1(F)C=O  71